Computed reactions, easiest found (electronic energies, gas phase; relative to separate molecules; products apart, ions in contact; closed-shell steps only; from a machine-learned potential)

CN(S)C1=CN(Br)O1.O/C(F)=C\S
1. C/[N+](S)=C1/CN(Br)O1.O/C(F)=C\[S-]; activation energy 12.3 ± 0.9 kcal/mol   energy change 11.8 ± 0.9 kcal/mol
2. CN(S)C1(O/C(F)=C\S)CN(Br)O1; activation energy 16.4 ± 0.9 kcal/mol   energy change -19.1 ± 0.9 kcal/mol
3. CN(S)[C@H]1ON(Br)[C@@H]1[C@@](O)(F)C=S; activation energy 32.9 ± 0.9 kcal/mol   energy change -29.2 ± 0.9 kcal/mol

---

Cc1[nH+]cc(O[B-](F)(F)F)o1
1. CC1N=CC(O[B-](F)(F)F)=[O+]1; activation energy 48.2 ± 0.8 kcal/mol   energy change -4.9 ± 0.8 kcal/mol
2. CC1=NCC(O[B-](F)(F)F)=[O+]1; activation energy 49.2 ± 0.8 kcal/mol   energy change -10.1 ± 0.8 kcal/mol
3. C=C1NCC(O[B-](F)(F)F)=[O+]1; activation energy 77.0 ± 0.8 kcal/mol   energy change 4.4 ± 0.8 kcal/mol
4. C=C(O)NC=C=O.FB(F)F; activation energy 97.1 ± 0.8 kcal/mol   energy change 48.9 ± 0.8 kcal/mol

---

NCC1CC/C1=C(\O)Br
1. OC1=C2CCC2C[NH2+]1.[Br-]; activation energy 39.1 ± 0.6 kcal/mol   energy change 1.6 ± 0.6 kcal/mol
2. Br.NCC1CCC1=C=O; activation energy 40.8 ± 0.7 kcal/mol   energy change 13.2 ± 0.6 kcal/mol
3. C=C1CC/C1=C(\O)Br.N; activation energy 63.3 ± 0.6 kcal/mol   energy change 12.3 ± 0.6 kcal/mol
4. CCC(CN)C(Br)=C=O; activation energy 69.8 ± 0.7 kcal/mol   energy change -8.1 ± 0.6 kcal/mol

---

C#CC1=NC(C)NN1
1. C#CC1=NC(C)[NH2+][N-]1; activation energy 54.1 ± 0.6 kcal/mol   energy change 19.5 ± 0.6 kcal/mol
2. C#C[C-]1NC(C)N=[NH+]1; activation energy 59.6 ± 0.6 kcal/mol   energy change 20.8 ± 0.6 kcal/mol
3. C#CC(N=N)/N=C/C; activation energy 67.0 ± 0.6 kcal/mol   energy change 23.6 ± 0.6 kcal/mol
4. C=C=C1N=[NH+]C(C)[N-]1; activation energy 69.5 ± 2.1 kcal/mol   energy change 34.7 ± 2.1 kcal/mol
5. C#CC(=N)NNC=C; activation energy 82.4 ± 0.6 kcal/mol   energy change 13.1 ± 0.6 kcal/mol

---

C=CC(=C)CC(C)PC
1. CC1=CCP(C)C(C)C1; activation energy 44.9 ± 2.1 kcal/mol   energy change -25.0 ± 0.6 kcal/mol
2. C/C=C1\CCC(PC)C1; activation energy 71.0 ± 2.1 kcal/mol   energy change -14.6 ± 0.6 kcal/mol
3. C=C1C[C@H](PC)C[C@H]1C; activation energy 82.1 ± 2.1 kcal/mol   energy change -13.9 ± 0.6 kcal/mol
4. C=C1C[C@H](PC)C[C@@H]1C; activation energy 95.2 ± 0.8 kcal/mol   energy change -14.1 ± 0.6 kcal/mol

---

C[C@H]1S[C@]12C[C@](O)(S)O2
1. C[C@H]1S[C@]1(O)CC(O)=S; activation energy 31.7 ± 0.6 kcal/mol   energy change -20.6 ± 0.6 kcal/mol
2. C[C@H]1S[C@]1(O)CC(=O)S; activation energy 33.4 ± 0.6 kcal/mol   energy change -22.9 ± 0.6 kcal/mol
3. C[C@H]1S[C@@]1(C)OC(O)=S; activation energy 68.0 ± 0.6 kcal/mol   energy change -19.1 ± 0.6 kcal/mol

---

CC#CSCN.O=C1ONC2=C1C2
1. CC1=[C-][S+](CN)C23CC12NOC3=O; activation energy 8.4 ± 0.9 kcal/mol   energy change -40.9 ± 0.9 kcal/mol
2. C=C1NOC(=O)C12C(C)=C2SCN; activation energy 16.4 ± 0.9 kcal/mol   energy change -74.3 ± 0.9 kcal/mol
3. C=C=C(SCN)C1(O)ONC2=C1C2; activation energy 42.1 ± 0.9 kcal/mol   energy change 0.1 ± 0.9 kcal/mol
4. CC([C]SCN)N1OC(=O)C2=C1C2; activation energy 47.3 ± 2.2 kcal/mol   energy change 11.7 ± 0.9 kcal/mol

---

CCOC1NO1
1. CCOC(N)=O; activation energy 44.2 ± 2.0 kcal/mol   energy change -80.6 ± 0.4 kcal/mol
2. CCONC=O; activation energy 48.6 ± 2.0 kcal/mol   energy change -22.2 ± 0.4 kcal/mol

---

O=C/C(=C(/F)Cl)C1CS1
1. O=CC1=CCSC1(F)Cl; activation energy 42.9 ± 0.6 kcal/mol   energy change -18.3 ± 0.6 kcal/mol
2. C=C(S)/C(C=O)=C(\F)Cl; activation energy 58.4 ± 2.1 kcal/mol   energy change 1.2 ± 0.6 kcal/mol
3. O=C/C(=C/C=S)C(F)Cl; activation energy 67.8 ± 0.6 kcal/mol   energy change -3.6 ± 0.6 kcal/mol

---

CC(N)(CN)OC=O
1. CC(=N)CN.O=CO; activation energy 15.8 ± 0.6 kcal/mol   energy change 16.1 ± 0.6 kcal/mol
2. C=C(N)CN.O=CO; activation energy 24.0 ± 0.6 kcal/mol   energy change 19.1 ± 0.6 kcal/mol
3. C[C@]1(N)CN[C@@H](O)O1; activation energy 42.1 ± 0.6 kcal/mol   energy change 5.6 ± 0.6 kcal/mol

---

CBC#COC#N
1. CB1C=C1OC#N; activation energy 41.1 ± 0.5 kcal/mol   energy change -24.2 ± 0.5 kcal/mol

---

C[C@H]1CCC[C@@]1(C)F
1. CC1=CCCC1C.F; activation energy 53.6 ± 0.6 kcal/mol   energy change 15.0 ± 0.6 kcal/mol
2. C[C@H]1[C@@H](C)CC[C@H]1F; activation energy 79.8 ± 0.6 kcal/mol   energy change 4.7 ± 0.6 kcal/mol
3. C=C(F)CCCCC; activation energy 112.4 ± 0.6 kcal/mol   energy change 20.4 ± 0.6 kcal/mol